Calculated barriers (electronic energies, gas phase; relative to separate molecules; closed-shell steps only; machine-learned potential, ±3 kJ/mol)

**COC(=S)CC(F)(F)F**

| product | barrier (kJ/mol) | kind |
|---|---|---|
| CSC(=O)CC(F)(F)F | 212 | [1,3] shift of a group |
| CO/C(S)=C/C(F)(F)F | 263 | [1,3] hydrogen shift |
| COC(=S)C=C(F)F.F | 300 | loss of hydrogen fluoride |
| C=O.FC(F)(F)CC=S | 346 | loss of formaldehyde |

* * *

**COC(=O)CC(=S)OCF**

| product | barrier (kJ/mol) | kind |
|---|---|---|
| COC(=O)/C=C(\S)OCF | 243 | [1,3] hydrogen shift |
| CO/C(O)=C\C(=S)OCF | 267 | [1,3] hydrogen shift |
| CO.O=C=CC(=S)OCF | 292 | loss of methanol |
| COC(=O)CC=S.O=CF | 318 |  |
| COC(=O)C=C=S.OCF | 319 |  |
| CO[C@@]1(O)CC(=S)O[C@H]1F | 357 |  |

* * *

**CN(O)CN=N.[SiH3]C/N=C\Br**

| product | barrier (kJ/mol) | kind |
|---|---|---|
| C=NC(Br)N(CN(C)O)N[SiH3] | 109 |  |

* * *

**CNC.NC(=O)CO**

| product | barrier (kJ/mol) | kind |
|---|---|---|
| CN(C)C(N)(O)CO | 147 | addition |

* * *

**C1=CCC=C1.OCC1CC1**

| product | barrier (kJ/mol) | kind |
|---|---|---|
| C1=CC(OCC2CC2)CC1 | 209 | addition |
| OC[C@@H]1C[C@@H]1[C@H]1C=CCC1 | 243 | addition |
| OC[C@@H]1C[C@H]1[C@H]1C=CCC1 | 246 | addition |
| OC[C@@H]1C[C@@H]1[C@@H]1C=CCC1 | 252 | addition |
| OC[C@H]1C[C@@H]2C=C[C@@H](C2)C1 | 287 |  |

* * *

**C[Si](C)(C)CO.F**

| product | barrier (kJ/mol) | kind |
|---|---|---|
| C.C[Si](C)(F)CO | 160 |  |